[R]CN=C=N with acetaldehyde enolate (addition): computed barriers for 7 substituents R (gas phase, electronic energies; relative to the pair in contact; lowest routes found; from a machine-learned potential, ±0.7 kcal/mol)

R = methylthio: C=C[O-].CSCN=C=N → C=CO/C([NH-])=N\CSC

| R | barrier (kcal/mol) | reaction energy (kcal/mol) |
|---|---|---|
| chloromethyl | 10.5 | -5.7 |
| methoxymethyl | 11.8 | -2.2 |
| 4-aminophenyl | 9.9 | -10.2 |
| methylthio | 11.2 | -12.2 |
| propynyl | 9.6 | -4.1 |
| trifluoromethyl | 3.5 | -10.8 |
| allyl | 10.2 | -2.7 |